Computed activation energies (gas phase, electronic energies; relative to separate molecules)

reaction, barrier (eV)
CCO/C=C\C=O -> C=C.O=CCC=O | 2.20 ± 0.01
CCO/C=C\C=O -> C=C.O=C/C=C\O | 2.84 ± 0.01
CCO/C=C\C=O -> C[C@H]1O[C@H]1/C=C\O | 2.88 ± 0.01
CCO/C=C\C=O -> CC.O=C=CC=O | 2.95 ± 0.01
CCO/C=C\C=O -> CCC(C=O)C=O | 3.00 ± 0.01
NNSC(F)=S.OCS -> NNSC(F)(S)SCO | 1.41 ± 0.03
NNSC(F)=S.OCS -> F.NNSC(=S)SCO | 1.90 ± 0.03
CC(C)C1C=N1 -> [C-]#[N+]CC(C)C | 1.81 ± 0.02
CC(C)C1C=N1 -> CC(C)CC#N | 1.87 ± 0.09
CC(C)C1C=N1 -> CC(C)=CC=N | 2.19 ± 0.09
CC(C)C1C=N1 -> C1=CN1.C=CC | 3.18 ± 0.02
C=CC(Br)CCCC -> Br.C=C/C=C/CCC | 2.09 ± 0.02
C=CC(Br)CCCC -> BrC1CCCCCC1 | 4.16 ± 0.02